Calculated relative energies of isomers, kcal/mol (electronic energies, gas phase; best shapes found)

CC(=O)N[C@H](O)C[C@@](N)(O)S < CC(=O)S[C@](N)(O)C[C@H](N)O < C[C@@]1(O)N[C@H](O)C[C@@](N)(O)S1 < C[C@](N)(O)S[C@](N)(O)CC=O
0.0, 7.2 ± 0.8, 11.0 ± 0.8, 19.1 ± 0.8

C=C=C(CC)C(S)(Cl)C#N < C=C=C(CC)C1(Cl)SC1=N < CCC#CCN=C=C(S)Cl
0.0, 11.7 ± 0.7, 26.3 ± 0.7

N=CCNS < NC1CNS1 < [NH2+]=CCN[S-]
0.0, 3.9 ± 0.3, 31.6 ± 2.0

CN[C@@H](N)[C@H](O)C(C)=O < COC(C(C)=O)C(N)N < C=C(O)C(OC)C(N)N < CO/C(=C(\C)O)C(N)N
0.0, 7.7 ± 0.6, 14.0 ± 0.6, 17.1 ± 0.6